Lowest calculated barriers found (electronic energies, gas phase; products apart; closed-shell steps only; machine-learned potential)

ON[C@@]1(Cl)O[C@@H]1O
→ Cl.O=CC(=O)NO: barrier 13.8 ± 0.5 kcal/mol   reaction energy -19.1 ± 0.5 kcal/mol
→ O[C@H]1ON[C@@]1(O)Cl: barrier 65.6 ± 0.5 kcal/mol   reaction energy -7.9 ± 0.5 kcal/mol

C[C@@H]1ON[C@H](C)O1
→ C/C=[NH+]\[O-].CC=O: barrier 31.5 ± 0.5 kcal/mol   reaction energy +22.4 ± 0.5 kcal/mol
→ C=CONC(C)O: barrier 66.5 ± 0.5 kcal/mol   reaction energy +13.5 ± 0.5 kcal/mol
→ C=COC(C)NO: barrier 68.0 ± 0.5 kcal/mol   reaction energy +16.8 ± 0.5 kcal/mol

CB1CCN=N/C1=C\Br
→ C=C/N=N\C(BC)=C/Br: barrier 32.2 ± 0.6 kcal/mol   reaction energy +28.9 ± 0.6 kcal/mol
→ C=C.CB=C=CBr.N#N: barrier 39.0 ± 0.7 kcal/mol   reaction energy +15.8 ± 0.7 kcal/mol
→ CB1CCN1N=C=CBr: barrier 46.2 ± 0.7 kcal/mol   reaction energy +3.7 ± 0.7 kcal/mol
→ C[B-]1=CC[NH+]=N/C1=C\Br: barrier 60.2 ± 0.6 kcal/mol   reaction energy +28.3 ± 2.1 kcal/mol
→ CB1CC=NN1/C=C/Br: barrier 63.4 ± 0.6 kcal/mol   reaction energy -37.1 ± 0.6 kcal/mol
→ CB1CC=NN=C1CBr: barrier 63.8 ± 0.7 kcal/mol   reaction energy -6.5 ± 0.6 kcal/mol
→ C=[B-]1CCN=[N+]=C1CBr: barrier 67.5 ± 0.7 kcal/mol   reaction energy +33.0 ± 2.1 kcal/mol

C=NC[C@@H]1CO[C@H](CCCl)O1
→ C=NC.ClCCC1OC=CO1: barrier 63.1 ± 0.8 kcal/mol   reaction energy +27.9 ± 0.8 kcal/mol
→ C=NCC(O)CO/C=C/CCl: barrier 68.2 ± 0.8 kcal/mol   reaction energy +14.6 ± 0.8 kcal/mol
→ C=NCC(CO)O/C=C/CCl: barrier 69.5 ± 0.8 kcal/mol   reaction energy +17.1 ± 0.8 kcal/mol
→ [CH]NC[C@@H]1CO[C@H](CCCl)O1: barrier 83.3 ± 0.8 kcal/mol   reaction energy +36.8 ± 0.8 kcal/mol
→ C=NCC(C=O)OCCCCl: barrier 89.9 ± 2.1 kcal/mol   reaction energy +9.8 ± 0.8 kcal/mol
→ C=NCC(C)OC(=O)CCCl: barrier 101.8 ± 2.1 kcal/mol   reaction energy -19.9 ± 0.8 kcal/mol
→ C=N[C@@H]1CCO[C@H](CCCl)O1: barrier 119.2 ± 0.8 kcal/mol   reaction energy -7.1 ± 0.8 kcal/mol

O=C=C1OC([SiH2]S)CC1=O
→ O=C1S[SiH2]C2CC(O)=C1O2: barrier 34.9 ± 0.7 kcal/mol   reaction energy -2.1 ± 0.7 kcal/mol
→ O=C1OC2=C1OC([SiH2]S)C2: barrier 37.5 ± 0.7 kcal/mol   reaction energy +35.7 ± 0.7 kcal/mol
→ O=C1C[C@@H]2O[C@H]1S[SiH2]2.[C-]#[O+]: barrier 38.4 ± 0.7 kcal/mol   reaction energy -17.2 ± 0.7 kcal/mol
→ O=C=C1O[C@@H]2C[C@@]1(O)S[SiH2]2: barrier 38.7 ± 0.8 kcal/mol   reaction energy +10.3 ± 0.7 kcal/mol
→ O=C=C1O[SiH2]C(S)CC1=O: barrier 40.4 ± 0.7 kcal/mol   reaction energy -16.5 ± 0.7 kcal/mol
→ O=C=C1O[SiH](S)CCC1=O: barrier 48.9 ± 0.7 kcal/mol   reaction energy -47.2 ± 0.7 kcal/mol
→ O=C1C[C@@H]2O[C@@H]1C(=O)S[SiH2]2: barrier 51.8 ± 0.7 kcal/mol   reaction energy +24.8 ± 0.8 kcal/mol
→ O=C1C2=C(O)C[C@@H](O2)[Si@@H]1S: barrier 69.9 ± 0.7 kcal/mol   reaction energy +15.8 ± 0.7 kcal/mol
→ O=C1C2=C(O)C[C@@H](O2)[Si@H]1S: barrier 72.8 ± 0.7 kcal/mol   reaction energy +18.6 ± 0.7 kcal/mol

COC(=N)CC(C)SC
→ C=C(N)OC.C=CSC: barrier 64.3 ± 0.6 kcal/mol   reaction energy +34.6 ± 0.6 kcal/mol
→ CO.CSC(C)CC#N: barrier 65.8 ± 0.6 kcal/mol   reaction energy +12.4 ± 0.6 kcal/mol
→ CO/C(N)=C/C(C)SC: barrier 72.3 ± 0.6 kcal/mol   reaction energy +13.3 ± 0.6 kcal/mol
→ C=CCC(=N)OC.CS: barrier 75.2 ± 0.7 kcal/mol   reaction energy +24.4 ± 0.6 kcal/mol
→ COC#N.CSC(C)C: barrier 107.8 ± 0.6 kcal/mol   reaction energy +28.0 ± 0.6 kcal/mol